Calculated relative energies of isomers, eV (gas phase, no zero-point energy; best shapes found; ±0.02 eV)

| isomer | energy |
|---|---|
| NC(=O)CC(N)=S | 0.00 |
| C=C(N)C(=O)SN | 1.40 |
| C=C([O-])C(=[NH2+])SN | 2.54 |
| NSC1(N)CC1=O | 2.98 |

---

| isomer | energy |
|---|---|
| CCN1CC[C@@H](C)[C@@H]1O | 0.00 |
| CCNCCC(C)C=O | 0.32 |
| CC/N=C/C(C)CCO | 0.48 |

---

| isomer | energy |
|---|---|
| CCC(C)/C(C)=C(\Cl)C(N)=O | 0.00 |
| CCC(C)/C(C)=C(\Cl)C(=N)O | 0.54 |
| CC/C(C)=C(C)/C(Cl)=C(\N)O | 0.74 |

---

| isomer | energy |
|---|---|
| CC1=CCC(=O)S1 | 0.00 |
| CC(=S)C1CC1=O | 2.02 |
| C=C(S)C1CC1=O | 2.32 |
| C/C(S)=C1/CC1=O | 2.41 |